Lowest calculated barriers found (electronic energies, gas phase; reactants and products apart; closed-shell steps only)

{"reactant": "CC[C@H]1C(C)=CC[C@]1(C)CC", "reactions_kcal_mol": [{"product": "C=C.CCC1(C)C=C(C)CC1", "reaction_energy": 24.4, "barrier": 61.4, "error": 0.5, "type": "loss of ethylene"}]}
{"reactant": "CS(=O)(=O)CC(=O)/C=C(\\O)C=O", "reactions_kcal_mol": [{"product": "CS(=O)(=O)C/C(O)=C/C(=O)C=O", "reaction_energy": 0.8, "barrier": 4.4, "error": 0.8, "type": "[1,5] hydrogen shift"}, {"product": "CS(=O)(=O)/C=C(O)/C=C(\\O)C=O", "reaction_energy": 5.4, "barrier": 60.2, "error": 0.9, "type": "[1,3] hydrogen shift"}, {"product": "C=S(=O)(O)CC(=O)/C=C(\\O)C=O", "reaction_energy": 48.1, "barrier": 66.8, "error": 0.9, "type": "[1,3] hydrogen shift"}, {"product": "C=S(C)(=O)OC(O)(C=O)C=C=O", "reaction_energy": 66.6, "barrier": 75.6, "error": 0.9, "type": "[3,3] sigmatropic shift"}, {"product": "C=S1(=O)CC(=O)C(C(O)C=O)O1", "reaction_energy": 52.1, "barrier": 86.3, "error": 0.9}]}
{"reactant": "C[C@]1(S)CC2=C1[C@]2([SiH3])Cl", "reactions_kcal_mol": [{"product": "CC12CC([C-]([SiH3])Cl)=C1[SH+]2", "reaction_energy": -8.6, "barrier": 2.7, "error": 0.6, "type": "[1,5] shift of a group"}]}
{"reactant": "C=C1CCN=C(C)C1=S", "reactions_kcal_mol": [{"product": "C=C1CC=[N+]=C(C)C1[S-]", "reaction_energy": 48.0, "barrier": 58.9, "error": 0.7, "type": "hydrogen shift"}, {"product": "C=C1CC=NC(C)=C1S", "reaction_energy": 0.1, "barrier": 59.9, "error": 0.6, "type": "[1,5] hydrogen shift"}, {"product": "C=C1CC[N-]C(=C)C1=[SH+]", "reaction_energy": 49.5, "barrier": 60.0, "error": 2.5, "type": "[1,4] hydrogen shift"}, {"product": "C=C1CCNC(=C)C1=S", "reaction_energy": 7.5, "barrier": 66.5, "error": 0.6, "type": "[1,3] hydrogen shift"}, {"product": "CC1=[N+]=CCC(C)=C1[S-]", "reaction_energy": 20.5, "barrier": 70.2, "error": 2.1, "type": "[1,4] hydrogen shift"}, {"product": "CC1=[N+]2CCC(=C1[S-])C2", "reaction_energy": 65.6, "barrier": 79.4, "error": 2.1, "type": "ring closure (ring of 5)"}]}
{"reactant": "C/C=C(\\CO)NC(C)(C)F", "reactions_kcal_mol": [{"product": "C/C=C(\\CO)N=C(C)C.F", "reaction_energy": 12.6, "barrier": 39.6, "error": 0.7, "type": "loss of hydrogen fluoride"}, {"product": "C=C(C)F.CCC(=N)CO", "reaction_energy": 17.9, "barrier": 59.5, "error": 0.7}, {"product": "C=CC(=C)NC(C)(C)F.O", "reaction_energy": 8.2, "barrier": 67.8, "error": 0.7, "type": "loss of water"}, {"product": "CC[C@]1(CO)C[C@@](C)(F)N1", "reaction_energy": -1.0, "barrier": 98.0, "error": 0.7}, {"product": "C.C/C=C(CO)/N=C(/C)F", "reaction_energy": 14.4, "barrier": 106.3, "error": 0.7, "type": "loss of methane"}, {"product": "C[C@H]1C[C@@](C)(F)N[C@@H]1CO", "reaction_energy": -19.6, "barrier": 106.4, "error": 0.8}]}
{"reactant": "C#CCCC(=O)/C=C(/O)C#CC", "reactions_kcal_mol": [{"product": "C#CCCC1=CC(O)=C=C(C)O1", "reaction_energy": 5.3, "barrier": 17.5, "error": 0.5, "type": "ring closure (ring of 6)"}, {"product": "CC#CC1(O)C=C2CCC(=C1)O2", "reaction_energy": 38.5, "barrier": 70.5, "error": 0.5}, {"product": "CC#C/C(O)=C\\C1=CCC=CO1", "reaction_energy": -16.0, "barrier": 87.1, "error": 0.5}, {"product": "C=C1CC1C(=O)/C=C(/O)C#CC", "reaction_energy": 4.1, "barrier": 90.2, "error": 0.5}]}
{"reactant": "C=C(N)[SiH2]C.CC1CN1CS", "reactions_kcal_mol": [{"product": "C=C(N)[SiH](C)N(CS)CCC", "reaction_energy": -56.1, "barrier": 56.7, "error": 0.8}]}
{"reactant": "CS/C(O)=C/C(=O)COC(C)=O", "reactions_kcal_mol": [{"product": "CSC(=O)/C=C(\\O)COC(C)=O", "reaction_energy": -5.9, "barrier": 0.7, "error": 0.8, "type": "[1,5] hydrogen shift"}, {"product": "CSC(=O)CC(=O)COC(C)=O", "reaction_energy": -3.7, "barrier": 60.5, "error": 0.8, "type": "[1,3] hydrogen shift"}, {"product": "CS/C(O)=C/C1=COC(C)(O)O1", "reaction_energy": 24.2, "barrier": 61.0, "error": 0.8}, {"product": "COC(C)=O.CSC(=O)C=C=O", "reaction_energy": 19.0, "barrier": 64.7, "error": 0.8}, {"product": "CSC(O)=C=C1COC(C)(O)O1", "reaction_energy": 46.9, "barrier": 85.2, "error": 0.8}, {"product": "CS/C(O)=C/C(O)=C/OC(C)=O", "reaction_energy": 17.7, "barrier": 85.6, "error": 0.8, "type": "[1,3] hydrogen shift"}]}